Loss of carbon monoxide: 7 computed examples (electronic energies, gas phase; products apart; closed-shell steps only; machine-learned potential, ±0.6 kcal/mol)

(barrier, reaction energy; kcal/mol)
- N/C=C\[SiH2]C(=O)F → N/C=C\[SiH2]F.[C-]#[O+]: 20.0, -29.7
- CNC(OC)ONC(=O)[SiH3] → CNC(OC)ON[SiH3].[C-]#[O+]: 42.1, -1.0
- N=C(C=O)C(O)P → N[C]C(O)P.[C-]#[O+]: 58.9, +32.0
- CC#CC1(OC=O)CN1 → CC#CC1(O)CN1.[C-]#[O+]: 63.6, +8.2
- CC(=O)C(=O)N(C)CF → CC(=O)N(C)CF.[C-]#[O+]: 64.7, +0.4
- CC1=COC(Br)=C=C1Cl → C/C=C(/Cl)C#CBr.[C-]#[O+]: 69.8, -7.9
- COC(=O)[C@@H]1[C@@H]2[C@@H](OC(F)(F)F)[C@H]12 → CO[C@H]1C=C[C@@H]1OC(F)(F)F.[C-]#[O+]: 86.3, +6.5